Calculated start, saddle point and product (gas phase, electronic energies; ±2 kcal/mol)

C#CO/C(=C\N=S)N=C → O=C=CCN=C=CN=S ([3,3] sigmatropic shift)

Start (Å)
C 2.26 1.76 0.45
C 1.65 0.77 0.16
O 1.06 -0.34 -0.22
C -0.25 -0.55 0.10
C -0.85 -1.70 -0.32
N -0.16 -2.56 -1.12
S -0.92 -3.88 -1.61
N -0.90 0.36 0.91
C -1.10 1.54 0.49
H 2.81 2.62 0.73
H -1.87 -1.89 -0.02
H -1.57 2.25 1.15
H -0.84 1.87 -0.52

Saddle point (Å), 18 kcal/mol above the start
C 1.49 1.83 0.47
C 1.61 0.67 0.02
O 1.16 -0.44 -0.32
C -0.37 -0.59 0.09
C -0.91 -1.75 -0.37
N -0.14 -2.67 -1.00
S -0.86 -4.01 -1.51
N -0.77 0.39 0.84
C -0.51 1.65 0.52
H 1.93 2.70 0.90
H -1.98 -1.90 -0.23
H -0.69 2.39 1.29
H -0.64 1.98 -0.51

Product (Å), -38 kcal/mol from the start
C 1.60 1.41 0.43
C 2.40 0.93 -0.51
O 3.09 0.54 -1.35
C -1.18 -0.47 0.44
C -1.86 -1.55 0.02
N -1.14 -2.69 -0.17
S -1.91 -3.99 -0.68
N -0.60 0.47 0.91
C 0.13 1.53 0.19
H 2.04 1.63 1.39
H -2.93 -1.50 -0.17
H -0.24 2.47 0.58
H -0.09 1.47 -0.88

Bond lengths, start to saddle to product (Å; atoms in order): O3–C4 1.37, 1.59, 4.74; C1–C9 3.37, 2.01, 1.49